Computed reactions, easiest found (gas phase, electronic energies; reactants and products apart; closed-shell steps only; from a machine-learned potential)

# O=C(O)CF.[SiH4]
* OC(CF)O[SiH3], barrier 160 ± 2 kJ/mol, ΔE -113 ± 2 kJ/mol
* O=CCF.O[SiH3], barrier 182 ± 2 kJ/mol, ΔE -59 ± 2 kJ/mol
* O=C(CF)O[SiH3].[H][H], barrier 191 ± 2 kJ/mol, ΔE -65 ± 2 kJ/mol
* CC(=O)O.F[SiH3], barrier 289 ± 2 kJ/mol, ΔE -237 ± 2 kJ/mol


# O=C(O)CCC(=O)O
* O=C1CCC(O)(O)O1, barrier 196 ± 1 kJ/mol, ΔE +42 ± 1 kJ/mol
* O.O=C1CCC(=O)O1, barrier 219 ± 1 kJ/mol, ΔE +59 ± 1 kJ/mol
* OC1=CCC(O)(O)O1, barrier 233 ± 1 kJ/mol, ΔE +146 ± 1 kJ/mol
* CCC(=O)O.O=C=O, barrier 314 ± 1 kJ/mol, ΔE -25 ± 1 kJ/mol
* O.O=C=CCC(=O)O, barrier 328 ± 1 kJ/mol, ΔE +160 ± 1 kJ/mol
* O=C(O)CC=C(O)O, barrier 330 ± 1 kJ/mol, ΔE +89 ± 1 kJ/mol


# C#[N+][O-].CC(=O)NCC(=O)O
* CC1(NCC(=O)O)OC=NO1, barrier 90 ± 3 kJ/mol, ΔE -93 ± 3 kJ/mol
* CC(=O)O/N=C\NCC(=O)O, barrier 139 ± 3 kJ/mol, ΔE -111 ± 3 kJ/mol
* CC(=O)NCC(=O)O/N=C\O, barrier 167 ± 3 kJ/mol, ΔE -126 ± 3 kJ/mol


# NO.O=C(O)Cc1cccs1
* ONC(O)(O)Cc1cccs1, barrier 130 ± 3 kJ/mol, ΔE -20 ± 3 kJ/mol
* NOC(=O)Cc1cccs1.O, barrier 183 ± 3 kJ/mol, ΔE -10 ± 3 kJ/mol
* O=C(O)CC1(NO)C=CCS1, barrier 221 ± 3 kJ/mol, ΔE 0 ± 3 kJ/mol
* O=C(O)CC1(NO)CC=CS1, barrier 244 ± 3 kJ/mol, ΔE -6 ± 3 kJ/mol


# C/C=C\CO
* C=C/C=C/O.[H][H], barrier 265 ± 1 kJ/mol, ΔE +118 ± 1 kJ/mol
* C=CC=C.O, barrier 272 ± 1 kJ/mol, ΔE +35 ± 1 kJ/mol
* CCC1CO1, barrier 304 ± 1 kJ/mol, ΔE +37 ± 1 kJ/mol
* C=CC(C)O, barrier 305 ± 2 kJ/mol, ΔE -12 ± 1 kJ/mol
* C=C=CC.O, barrier 337 ± 1 kJ/mol, ΔE +88 ± 1 kJ/mol
* C/C=C\C=O.[H][H], barrier 387 ± 1 kJ/mol, ΔE +89 ± 1 kJ/mol


# CO[C@H]1CCN[C@]1(C)O
* COC(CCN)C(C)=O, barrier 173 ± 3 kJ/mol, ΔE +20 ± 3 kJ/mol
* COC1CCN=C1C.O, barrier 207 ± 3 kJ/mol, ΔE +36 ± 3 kJ/mol
* C=C(O)C(CCN)OC, barrier 304 ± 3 kJ/mol, ΔE +72 ± 3 kJ/mol
* COCCCNC(C)=O, barrier 315 ± 3 kJ/mol, ΔE -38 ± 3 kJ/mol
* C.COC1CCN=C1O, barrier 423 ± 3 kJ/mol, ΔE +36 ± 3 kJ/mol